Loss of hydrogen chloride, calculated barrier and reaction energy (gas phase, no zero-point energy; products apart; closed-shell steps only; ±3 kJ/mol)

barrier, reaction energy in kJ/mol
C[C@@H]1CC[C@](N)(Cl)C1 → CC1CC=C(N)C1.Cl: 101, +75
C=CC#C[C@@H](C(=C)Cl)[C@@H](O)Cl → C=CC#CC(C=O)C(=C)Cl.Cl: 169, +60
C/C(O)=C\C(C)(F)Cl → C=C(O)/C=C(/C)F.Cl: 143, +67
CC[C@@](O)(Cl)[C@@H](O)C=O → CC/C(O)=C(\O)C=O.Cl: 187, +54
C/C(O)=C\C(C)(F)Cl → C=C(F)/C=C(\C)O.Cl: 154, +73
CCC([SiH3])(Cl)/C(C)=C(\C)F → CCC(=[SiH2])/C(C)=C(\C)F.Cl: 234, +124